Calculated reactions (gas phase, no zero-point energy; closed-shell steps only; machine-learned potential)

CC1=C(C)[CH2:2]NCC1=[CH2:1]>>CC1=C([CH3:1])CN[CH:2]=C1C
broken C2–H3; formed C1–H3
barrier 303 ± 3 kJ/mol

C=C1CNC[C:1]([CH3:2])=[C:3]1C>>C=C1CNC[C@@H:1]2[CH2:2][C@:3]12C
broken C2–H4; formed C1–H4, C2–C3
barrier 303 ± 9 kJ/mol

CC1=C(C)[CH2:4][NH:3][CH2:2]C1=[CH2:1]>>C/C(C([CH3:1])=[CH2:2])=C(\C)[CH:4]=[NH:3]
broken C2–N3, C4–H5; formed C1–H5
barrier 328 ± 3 kJ/mol

C=[C:1]1C(C)=C(C)C[NH:3][CH2:2]1>>C=[CH:1]/C(C)=C(/C)C[N:3]=[CH2:2]
broken C1–C2, N3–H4; formed C1–H4
barrier 333 ± 9 kJ/mol

CC1=C(C)[C:2](=[CH2:1])C[NH:3]C1>>CC1=C(C)[C:2]2([CH3:1])C[N:3]2C1
broken N3–H4; formed C1–H4, C2–N3
barrier 336 ± 3 kJ/mol